Calculated start, saddle point and product (electronic energies, gas phase; from a machine-learned potential, ±0.6 kcal/mol)

CC#CBOC1C=C1 → B=O.CC#CC1C=C1

15
reactant, positions in Å
C -0.57 2.44 -2.11
C -0.75 1.13 -1.50
C -0.90 0.04 -0.98
B -1.14 -1.33 -0.34
O -0.32 -1.83 0.61
C 0.82 -1.12 1.06
C 0.89 -0.75 2.49
C 1.63 -1.75 2.12
H -0.59 3.22 -1.35
H 0.39 2.49 -2.62
H -1.35 2.65 -2.84
H -2.06 -2.00 -0.66
H 1.24 -0.50 0.28
H 0.51 -0.12 3.27
H 2.31 -2.54 2.36

15
transition state, 44.2 kcal/mol above the reactant
C -1.54 2.38 -0.12
C -0.81 1.13 -0.17
C -0.20 0.05 -0.27
B -0.58 -1.37 -1.08
O 0.24 -2.34 -0.91
C 1.68 -1.70 0.16
C 1.28 -0.31 0.42
C 1.35 -1.33 1.41
H -1.88 2.61 0.89
H -0.93 3.20 -0.48
H -2.42 2.32 -0.76
H -1.58 -1.34 -1.72
H 2.41 -2.26 -0.38
H 1.88 0.58 0.35
H 1.22 -1.59 2.44

15
product, 9.2 kcal/mol relative to the reactant
C -1.84 1.92 -0.24
C -0.61 1.19 0.05
C 0.42 0.60 0.31
B -0.82 -1.41 -1.88
O 0.10 -2.19 -1.89
C 1.74 -1.58 0.64
C 1.66 -0.08 0.63
C 1.73 -1.03 1.80
H -2.40 2.10 0.67
H -1.61 2.88 -0.69
H -2.48 1.37 -0.93
H -1.75 -0.71 -1.91
H 1.73 -2.44 -0.01
H 2.54 0.49 0.37
H 1.71 -1.09 2.87

Changing bonds at start, saddle and product (Å; atoms numbered as listed): C3-B4 1.53, 1.68, 3.22; O5-C6 1.42, 1.90, 3.08; C3-C7 3.98, 1.67, 1.45


CP1CC(CN)ON1 → CP1CC(N)CON1

19
reactant, positions in Å
C -2.19 -1.89 -0.32
P -1.71 -0.20 -0.81
C 0.14 -0.43 -0.85
C 0.62 -0.03 0.55
C 1.33 1.31 0.58
N 2.58 1.23 -0.18
O -0.50 -0.01 1.45
N -1.65 0.51 0.77
H -1.63 -2.21 0.56
H -1.97 -2.57 -1.15
H -3.25 -1.92 -0.11
H 0.58 0.21 -1.62
H 0.38 -1.46 -1.09
H 1.29 -0.79 0.97
H 1.57 1.54 1.61
H 0.65 2.09 0.21
H 2.41 1.26 -1.17
H 3.17 2.02 0.04
H -1.53 1.52 0.72

19
transition state, 76.2 kcal/mol above the reactant
C -1.71 -1.83 0.09
P -1.80 -0.21 -0.76
C 0.06 -0.09 -1.19
C 0.91 -0.02 0.02
C 1.20 1.21 0.67
N 2.38 0.66 -0.18
O -0.96 0.72 1.56
N -1.94 0.79 0.57
H -1.17 -1.73 1.03
H -1.24 -2.58 -0.55
H -2.73 -2.16 0.31
H 0.17 0.82 -1.78
H 0.33 -0.94 -1.82
H 1.03 -0.92 0.61
H 1.44 1.22 1.72
H 0.80 2.13 0.26
H 2.56 1.08 -1.08
H 3.18 0.27 0.29
H -2.22 1.74 0.35

19
product, -0.5 kcal/mol relative to the reactant
C -1.63 -1.81 -0.06
P -1.65 -0.14 -0.82
C 0.15 0.07 -1.20
C 1.04 0.14 0.03
C 0.48 1.14 1.03
N 2.37 0.60 -0.35
O -0.77 0.73 1.58
N -1.81 0.80 0.60
H -0.96 -1.87 0.80
H -1.33 -2.53 -0.81
H -2.64 -2.04 0.27
H 0.25 1.01 -1.75
H 0.46 -0.74 -1.87
H 1.05 -0.84 0.52
H 1.14 1.23 1.89
H 0.39 2.12 0.56
H 2.72 0.06 -1.13
H 3.03 0.47 0.41
H -2.00 1.78 0.43

Bond lengths, start to saddle to product (Å; atoms in order): C4-O7 1.44, 2.53, 2.45; C5-N6 1.46, 1.56, 2.41; C4-N6 2.44, 1.63, 1.46; C5-O7 2.42, 2.39, 1.42